Substituent effects on [R]CC(=O)OCC=C ([1,3] hydrogen shift), computed (gas phase, electronic energies; closed-shell steps only; lowest routes found; machine-learned potential)

R = methylsulfinyl: C=CCOC(=O)CS(C)=O → C=CCO/C(O)=C/S(C)=O

| R | barrier (kJ/mol) | reaction energy (kJ/mol) |
|---|---|---|
| mercapto | 299 ± 2 | 94 ± 2 |
| dihydroxyboryl | 283 ± 3 | 74 ± 3 |
| dimethylphosphino | 291 ± 3 | 90 ± 3 |
| carboxymethyl | 327 ± 2 | 110 ± 2 |
| methylsulfinyl | 280 ± 3 | 64 ± 3 |
| ethynyl | 294 ± 2 | 71 ± 2 |
| 4-methoxyphenyl | 320 ± 3 | 97 ± 3 |
| H | 309 ± 1 | 109 ± 1 |
| fluoromethyl | 316 ± 3 | 102 ± 3 |
| tert-butyl | 325 ± 2 | 130 ± 2 |
| methoxymethyl | 325 ± 2 | 102 ± 2 |
| carboxy | 272 ± 2 | 36 ± 2 |
| methylsulfonyl | 259 ± 3 | 64 ± 3 |